Loss of water, calculated (electronic energies, gas phase; products apart; closed-shell steps only; from a machine-learned potential, ±0.6 kcal/mol)

reaction energy, barrier in kcal/mol
C=CB(/C=C/O)CF | C#CB(C=C)CF.O | +25.6 | 76.4
C[C@H](SN)[C@@](C)(O)C=O | C/C(C=O)=C(/C)SN.O | +10.6 | 74.1
BOC(=O)OCNO | BOC(=O)OC=N.O | -24.4 | 64.9
O[C@@]1(CCS)C[C@@H](Cl)C1 | O.SCCC1=CC(Cl)C1 | +18.8 | 72.3
CNC[C@](C)(O)SS[Si@H](C)N | C=C(CNC)SS[SiH](C)N.O | +18.5 | 71.6
C=C(O)CCN(C)CC | C#CCCN(C)CC.O | +34.7 | 88.7
CC[C@](C)(O)[C@]1(C)C[C@H]1F | C/C=C(\C)[C@]1(C)C[C@H]1F.O | +13.8 | 69.3
OCC1BNCC1 | C=C1BNCC1.O | +9.1 | 66.5
CCC(P)CN(C)O | C=NCC(P)CC.O | -20.4 | 60.6
CSNC(C)CNO | CSNC(C)C=N.O | -23.8 | 62.4
CC(O)(CC(O)O)OCO | CC(O)(/C=C\O)OCO.O | +23.1 | 74.9
COC(O)(CNO)C(C)=N | COC(O)(C=N)C(C)=N.O | -24.4 | 62.0
CCCC(C)CNO | CCCC(C)C=N.O | -26.3 | 61.3
CC(O)OCC(=S)CCl | C=COCC(=S)CCl.O | +20.6 | 69.6
CC[C@H]([SiH3])[C@H](O)[C@H](O)F | CC/C([SiH3])=C/C(O)F.O | +13.4 | 73.0
CC[Si@H](O)[C@H](C)CO | C=C(C)[SiH](O)CC.O | +10.2 | 67.6
C[C@H](O)[C@@H]1SC[C@]1(C)F | C/C=C1\SCC1(C)F.O | +11.6 | 71.5
CC(O)(CC(O)O)OCO | CC(O)(CC=O)OCO.O | +11.8 | 46.5
CC(N)(N)C(C)(O)O | CC(=O)C(C)(N)N.O | +12.8 | 43.8
C/C=C(/C)C(O)CBr | C/C=C(C)\C=C\Br.O | +11.7 | 70.6
CCCC(C)(O)S | CCCC(C)=S.O | +11.4 | 41.1
CNC[C@](C)(O)SS[Si@H](C)N | CN/C=C(\C)SS[SiH](C)N.O | +11.5 | 68.0